Calculated reactions, lowest barriers found (gas phase, no zero-point energy; products apart; closed-shell steps only; machine-learned potential)

**C=C1[SiH2][C@@H]1[C@@H](N)F**
1. C=C(/C=C\N)[SiH2]F; Ea = 74 ± 2 kJ/mol; energy change -280 ± 2 kJ/mol
2. C=C1[SiH2]/C1=C\N.F; Ea = 192 ± 2 kJ/mol; energy change 68 ± 2 kJ/mol  (loss of hydrogen fluoride)
3. CC1=C[SiH2]1.N=CF; Ea = 234 ± 2 kJ/mol; energy change 61 ± 2 kJ/mol

* * *

**C=C(O)C(C)(P)CC**
1. CC[C@@]1(C)P[C@@]1(C)O; Ea = 230 ± 9 kJ/mol; energy change -1 ± 2 kJ/mol
2. CCC(C)(P)C(C)=O; Ea = 231 ± 2 kJ/mol; energy change -52 ± 2 kJ/mol  ([1,3] hydrogen shift)
3. C.C=C(O)C(=P)CC; Ea = 331 ± 9 kJ/mol; energy change 69 ± 2 kJ/mol  (loss of methane)
4. C#CC(C)(P)CC.O; Ea = 343 ± 2 kJ/mol; energy change 123 ± 2 kJ/mol  (loss of water)
5. C=C=O.CCC(C)P; Ea = 361 ± 2 kJ/mol; energy change 71 ± 2 kJ/mol  (loss of ketene)